Lowest calculated barriers found (gas phase, electronic energies; reactants and products apart; closed-shell steps only)

# CC1OC(C)(C)CC=C1O
- CC1OC(C)(C)CCC1=O: barrier 2.63 ± 0.02 eV; ΔE = -0.36 ± 0.02 eV  ([1,3] hydrogen shift)
- C=C/C(O)=C\CC(C)(C)O: barrier 3.11 ± 0.02 eV; ΔE = 0.56 ± 0.02 eV
- CC(C)=C/C=C(/O)C(C)O: barrier 3.36 ± 0.02 eV; ΔE = 0.43 ± 0.02 eV
- C.CC1(C)C=CC(O)=CO1: barrier 3.67 ± 0.02 eV; ΔE = 1.08 ± 0.02 eV  (loss of methane)
- CC1(C)CC[C@]2(O)C[C@@H]2O1: barrier 3.87 ± 0.02 eV; ΔE = 0.68 ± 0.02 eV
- CCOC(C)(C)CC=C=O: barrier 4.05 ± 0.02 eV; ΔE = 0.75 ± 0.02 eV
# C=CCCC(C=C)C(C)=N
- CC(=N)C1=CCC(C)CC1: barrier 1.91 ± 0.03 eV; ΔE = -1.24 ± 0.03 eV
- C=CCC[C@H]1C(C)=N[C@@H]1C: barrier 3.49 ± 0.03 eV; ΔE = 0.13 ± 0.03 eV
- C=CCC/C(=C\C)C(C)=N: barrier 3.65 ± 0.03 eV; ΔE = -0.25 ± 0.03 eV  ([1,3] hydrogen shift)
- C=CCCCC=C.CC#N: barrier 4.25 ± 0.03 eV; ΔE = 0.25 ± 0.03 eV
# C=C/C=C/OC.C[Si](C)(C)[SiH2]Cl
- COC/C=C\C[SiH](Cl)[Si](C)(C)C: barrier 1.45 ± 0.04 eV; ΔE = -1.09 ± 0.04 eV  (addition)
- C/C=C\[C@H](OC)[Si@@H](Cl)[Si](C)(C)C: barrier 1.45 ± 0.04 eV; ΔE = -1.03 ± 0.04 eV  (addition)
- CO[C@H]1C[C@H]1C[Si@@H](Cl)[Si](C)(C)C: barrier 2.62 ± 0.09 eV; ΔE = -0.83 ± 0.04 eV
# CC(=O)C[SiH2]Cl.CN(C)C
- C.CC(=O)C[SiH](Cl)N(C)C: barrier 3.17 ± 0.03 eV; ΔE = -1.46 ± 0.03 eV